Computed barriers for different R in [R]CC=NO ([1,3] hydrogen shift) (gas phase, electronic energies; closed-shell steps only; lowest routes found)

R = 4-fluorophenyl: O/N=C/Cc1ccc(F)cc1 → O=NCCc1ccc(F)cc1

R,barrier / kcal/mol,reaction energy / kcal/mol
acetyl,75.2 ± 0.5,+13.6 ± 0.5
carbamoyl,75.2 ± 0.5,+13.7 ± 0.5
methoxycarbonyl,75.4 ± 0.6,+13.8 ± 0.6
methoxy,75.6 ± 0.4,+14.8 ± 0.4
dimethylamino,75.7 ± 0.5,+16.2 ± 0.5
methoxymethyl,75.7 ± 0.5,+15.4 ± 0.5
2-oxopropyl,76.2 ± 0.6,+16.2 ± 0.6
cyanomethyl,76.3 ± 0.5,+15.2 ± 0.5
trifluoromethyl,76.4 ± 0.6,+14.9 ± 0.6
aminomethyl,76.5 ± 0.4,+15.4 ± 0.4
chloromethyl,76.6 ± 0.4,+15.6 ± 0.4
propynyl,76.7 ± 0.5,+15.3 ± 0.5
methyl,76.8 ± 0.3,+15.8 ± 0.3
dimethylphosphino,76.8 ± 0.5,+16.6 ± 0.5
4-methylphenyl,76.8 ± 0.8,+15.6 ± 0.8
trimethylsilyl,76.8 ± 0.6,+16.9 ± 0.6
fluoromethyl,76.9 ± 0.4,+15.9 ± 0.4
2-furyl,76.9 ± 0.6,+15.4 ± 0.6
4-fluorophenyl,77.0 ± 0.8,+15.8 ± 0.8
isopropyl,77.0 ± 0.5,+16.3 ± 0.5
2-hydroxyethyl,77.7 ± 0.5,+16.0 ± 0.5